Computed activation energies (gas phase, electronic energies; relative to separate molecules; ±4 kJ/mol)

C#CSCPO.C=C1ON1CC

| product | barrier (kJ/mol) | kind |
|---|---|---|
| C#CSC[PH](=O)N(CC)C(C)=O | 6 |  |